Loss of methanol, calculated barrier and reaction energy (gas phase, no zero-point energy; products apart; closed-shell steps only)

barrier, reaction energy in kcal/mol
COC(C)(N)OCCl>>C=C(N)OCCl.CO  57.2 ± 0.6  25.4 ± 0.6
NC(=O)C/C(CCO)=N/O>>C=C(CC(N)=O)N=O.CO  79.2 ± 0.7  42.0 ± 0.7
CC(=O)CC/C(CCO)=N/O>>C=C(CCC(C)=O)N=O.CO  78.3 ± 0.8  39.5 ± 0.8
C=N/C(C)=C(\N)C(S)OC>>C=N/C(C)=C(\N)C=S.CO  43.4 ± 0.7  14.1 ± 0.7
COC/C(CC(F)(F)F)=N\O>>C=C(CC(F)(F)F)N=O.CO  47.8 ± 0.8  29.6 ± 0.8
COC/C(=N\O)c1ccc(C#N)cc1>>C=C(N=O)c1ccc(C#N)cc1.CO  46.9 ± 1.0  31.2 ± 2.2